Isomers, calculated energies in kJ/mol (electronic energies, gas phase; best shapes found; ±1.8 kJ/mol)

CO[C@@]1(C)COC[C@@H](C)O1  0
COC(C)(C=O)OC(C)C  12
COC(C)COCC(C)=O  30

[C-]#[N+]C(F)CBr  0
FC1N=C1CBr  53
FC1(CBr)C=N1  58
FC(Br)C1=NC1  90
F[C@@H]1N2C[C@]12Br  106
C=C1C(F)N1Br  166
FN1C=C1CBr  305

C/[O+]=C/Cc1ccccc1  0
C/[O+]=C\Cc1ccccc1  10
C=[O+]C(C)c1ccccc1  23
COC[CH+]c1ccccc1  46
C=[O+]CCc1ccccc1  55

CS(=O)(=O)[CH+]c1ccccc1  0
CS(=O)(O)=[C+]c1ccccc1  168
CS(=O)(=O)[C@@H]1[C+]2C=C[C@H]3[C@@H]2[C@H]31  303